Computed activation energies (gas phase, no zero-point energy; closed-shell steps only)

product, barrier (kJ/mol)

CC(C)CC(F)[SiH3]
CC(C)CC[SiH2]F	186 ± 2
CC(C)/C=C/[SiH3].F	233 ± 2
CC(C)CC=[SiH2].F	294 ± 2
CC(C[SiH3])CCF	382 ± 2

---

CSCC(F)C(C)=O
CSC(CF)C(C)=O	249 ± 2
CS/C=C\C(C)=O.F	261 ± 3
C=C(F)C(C)=O.CS	285 ± 2
CSC/C(F)=C(/C)O	300 ± 2
C=C(O)C(F)CSC	300 ± 2
C[C@@]1(O)CSC[C@@H]1F	353 ± 2

---

NC(=O)CC(F)B(O)O
N[C@@]1(O)C[C@H](F)B(O)O1	193 ± 3
N=C(O)CC(F)B(O)O	195 ± 3
F.NC(=O)/C=C/B(O)O	223 ± 3
N/C(O)=C\C(F)B(O)O	265 ± 3
N[C@@]1(O)C[C@@]1(F)B(O)O	283 ± 3
C=CF.N[C]OB(O)O	301 ± 3
CC(F)B(O)O.N=C=O	371 ± 3

---

FCCc1ccc(Cl)cc1
C=Cc1ccc(Cl)cc1.F	257 ± 3
F[C@@H]1C[C@]12C=C[C@@H](Cl)C=C2	393 ± 3
FCC=C1C=CC(Cl)C=C1	417 ± 3

---

C#CCCC(F)CCl
C=C(F)CCl.C=C=C	258 ± 2
C#CCC/C=C\Cl.F	259 ± 2
C#CCC/C=C/Cl.F	263 ± 2
C#CC/C=C/CCl.F	272 ± 2
C#CCCC(=C)F.Cl	285 ± 2
C=C1CC[C@@H](F)[C@@H]1Cl	340 ± 9

---

CC#CCC(C)F
CC#C/C=C\C.F	248 ± 2
CC#C/C=C/C.F	252 ± 2
C=CCC#CC.F	260 ± 2
C=C=CC.C=CF	277 ± 2
CC#CC(C)CF	377 ± 2
C=C=C=CC(C)F.[H][H]	387 ± 2

---

O=[N+]([O-])CC(F)CF
C=C(F)CF.O=NO	231 ± 2
F.O=[N+]([O-])/C=C/CF	261 ± 2
[O-]/[N+](O)=C\C(F)CF	275 ± 2
O=NOC(CF)CF	275 ± 2
O=NOCC(F)CF	278 ± 2

---

COCC(F)S(C)(=O)=O
C=S(=O)(O)C(F)COC	265 ± 3
C=C(F)S(C)(=O)=O.CO	267 ± 3
COCC(F)=S(C)(=O)O	281 ± 3
CS1(=O)(O)COCC1F	351 ± 3
COC(F)CS(C)(=O)=O	374 ± 3
CO[C@@H]1[C@@H](F)S1(C)(=O)O	377 ± 3